Lowest calculated barriers found (gas phase, no zero-point energy; relative to separate molecules; ±0.03 eV)

From C=COC.NCC1CN1
- CO[C@H](C)NC[C@@H]1CN1: barrier 2.31 eV, reaction energy -0.84 eV
- CO[C@H](C)[C@H](N)[C@H]1CN1: barrier 3.82 eV, reaction energy -1.04 eV